Addition, calculated reaction energy and barrier (gas phase, electronic energies; relative to separate molecules; closed-shell steps only; from a machine-learned potential)

(reaction energy, barrier; kcal/mol)
N#C/N=C\CN.N=c1c#cc(=O)o[pH]1 → N#CNC(CN)/N=c1/c#cc(=O)o[pH]1: -18.3 ± 1.0, 30.8 ± 1.0
BSCCC=C.COC1(N)CO1 → BSCC[C@@H](C)[C@@H]1O[C@]1(N)OC: -29.0 ± 0.8, 91.8 ± 0.9
CC#CCOC(=O)OC.[CH2-][S+](C)C → C/[C-]=C(/COC(=O)OC)C[S+](C)C: +0.4 ± 0.9, 20.6 ± 0.9
C=CC1(N)CO1.O=S1NC=NO1 → CC(N1C=NOS1=O)C1(N)CO1: -24.0 ± 0.8, 47.3 ± 0.8
Nc1n[nH]cc1O.O=CC=C=CCl → NC1=NN=CC1(O)/C(=C\C=O)CCl: -20.4 ± 0.9, 40.4 ± 0.9
CC1=CNCO1.N[C@@H]1[SiH2][C@H]1Cl → C[C@@]1(N[C@@H]2[SiH2][C@H]2Cl)CNCO1: -22.8 ± 0.8, 54.0 ± 0.8
C=C=C(Cl)N=C.ClC1=CNOC1 → C=C[C@@](Cl)(N=C)[C@]1(Cl)C=NOC1: -54.5 ± 0.8, 18.4 ± 0.8
C#CCC#N.C/C(O)=C(/P)Br → CC(=O)C(P)(Br)/C=C/CC#N: -45.6 ± 0.8, 25.7 ± 0.8
C/N=N/C(C)Br.N/N=C(\N)C=O → C/C(Br)=N/N(C)C([O-])C(=[NH2+])NN: +8.7 ± 0.8, 28.9 ± 0.8
C#CC(=S)CO.O=C=C/C=N/O → C#C[C@@](S)(CO)[C@H](C=C=O)N=O: +1.6 ± 0.8, 34.9 ± 0.8
NN1CC1=S.SCSC1=CC1 → NN1C[C@@]1([S-])[C@H]1C/C1=[S+]/CS: -0.5 ± 2.2, 11.7 ± 0.8
C1=NP1.C=C(C)NCF → C/C(CN1CP1)=N\CF: -19.2 ± 0.6, 32.8 ± 0.7
CC1COB1N.CC=C=NC → CC/C(=N/C)NB1OCC1C: -31.4 ± 0.8, 52.9 ± 0.8
C/C=N/C=C\F.C=C(BC)NO → C=C(NO)B(C)C(F)/C=N\CC: -26.1 ± 0.8, 20.2 ± 0.8
CNC=S.NOC1=COC1 → CN[C@@H](S)[C@@H]1OC=C1ON: -9.0 ± 0.7, 31.2 ± 0.7